Loss of acetone, calculated reaction energy and barrier (gas phase, electronic energies; products apart; closed-shell steps only; machine-learned potential, ±3 kJ/mol)

reaction energy, barrier in kJ/mol
CC[C@H]([C@H](O)Br)C(C)(C)O>>CC(C)=O.CCCC(O)Br  +41  382
CC(BO)C(C)(C)O>>CC(C)=O.CCBO  +36  339
CNC(C)(Cl)C(C)(C)O>>CC(C)=O.CNC(C)Cl  +52  382
C=C(C)O/C(=C/O)OC>>CC(C)=O.COC#CO  +166  320